Isomers, calculated energies in eV (electronic energies, gas phase; best shapes found)

NC1CC(=O)CO1  0.00
N=CCC(=O)CO  0.40 ± 0.02
N[C@@H]1CC(=O)[C@@H]1O  0.66 ± 0.02
N=CC/C(O)=C\O  0.84 ± 0.02
N=CCC1(O)CO1  1.18 ± 0.02

---

P=N/C=C\S  0.00
[PH2]#[N+]/C=C/[S-]  0.04 ± 0.02
P/N=C1/CS1  0.13 ± 0.02
PN=C=CS  0.36 ± 0.02
P=N[C]CS  0.71 ± 0.02
P[NH+]=C=C[S-]  1.44 ± 0.02

---

C[C@@H](O)[C@](C)(O)C1=NOCC1  0.00
C/C=C(\N=O)[C@@](C)(O)[C@@H](C)O  1.23 ± 0.03
C=C[C@H](N=O)[C@@](C)(O)[C@@H](C)O  1.38 ± 0.03

---

CC(C)(F)C(C)(N)/C=C\N  0.00
CC(C)(N)C(C)(F)/C=C\N  0.07 ± 0.03
CC(C)(N)C(C)(F)CC=N  0.13 ± 0.03

---

C=CC1=C(C)CC1  0.00
C=C1CC/C1=C/C  0.14 ± 0.01
C=C[C@@]12CC[C@@H]1C2  0.54 ± 0.01
CC1CC2=C1CC2  1.89 ± 0.01

---

CC#C/C=C(/C)[SiH3]  0.00
CC12CC1=CC[SiH2]2  0.19 ± 0.02
C=C=CCC(=C)[SiH3]  0.35 ± 0.02
C=C[C@@]12C[C@]1(C)[SiH2]2  0.50 ± 0.02
C=C=C1CC1(C)[SiH3]  0.87 ± 0.02
CC#CCC(C)=[SiH2]  1.01 ± 0.02
C=C=CCC(C)=[SiH2]  1.13 ± 0.02
CC1([SiH3])CC#CC1  2.41 ± 0.02

---

C=CC(Cl)C(=O)OC  0.00
COC/C=C\C(=O)Cl  0.45 ± 0.02
C=CC(OC)C(=O)Cl  0.56 ± 0.02
C=C[C@@H]1O[C@]1(Cl)OC  1.51 ± 0.02

---

[O-]CCCC(F)Cl  0.00
OCCC[C-](F)Cl  0.34 ± 0.02
OCC[CH-]C(F)Cl  0.46 ± 0.02
OC[CH-]CC(F)Cl  0.98 ± 0.02
O[CH-]CCC(F)Cl  1.61 ± 0.02

---

C=C(O)C(=O)N(C=O)C(C)S  0.00
CC(S)N1COCC(=O)C1=O  0.31 ± 0.03
C[C@@H]1S[C@@]2(O)COCN1C2=O  0.36 ± 0.03
C[C@@H]1S[C@@]2(O)C(=O)COCN12  0.84 ± 0.03

---

C=C/C(=C/N)OCC  0.00
C=C/C(=C\N)OCC  0.17 ± 0.02
CCOC1=CCC1N  0.43 ± 0.02
CCOC1=C[CH-]C1[NH3+]  3.48 ± 0.02